Easiest calculated reactions found for C#CCCOC(=O)OC, by partner (gas phase, no zero-point energy; reactants and products apart; from a machine-learned potential, ±0.8 kcal/mol)

| partner | products | barrier (kcal/mol) | reaction energy (kcal/mol) |
|---|---|---|---|
| vinyl alcohol | C=C(CC=O)CCOC(=O)OC | 28.3 | -44.9 |
| hydrazoic acid | C=C(CCOC(=O)OC)N=[N+]=[N-] | 24.6 | -34.9 |
| methanethiol | C#CCCOC(O)(OC)SC | 41.4 | 9.2 |
| hydrogen fluoride | C#CCCOC(O)(F)OC | 31.7 | 6.0 |
| hydrogen cyanide | COC(=O)OCC=C=CC=N | 35.1 | -11.1 |
| hydrogen sulfide | C#CCCOC(O)(S)OC | 38.9 | 12.5 |
| hydrogen chloride | C#CCCOC(O)(Cl)OC | 20.7 | 12.8 |
| formonitrile oxide | COC(=O)OCCc1ccno1 | 13.2 | -81.1 |
| boron trifluoride | C#CCCF.COC(=O)OB(F)F | 45.8 | 14.2 |